Substituent effects on [R]C1NC(=O)NC1=O ([1,3] hydrogen shift), computed (electronic energies, gas phase; closed-shell steps only; lowest routes found)

R = acetyl: CC(=O)C1NC(=O)NC1=O → CC(=O)C1NC(=O)N=C1O

barrier, reaction energy (eV)
- trimethylsilyl  2.42 ± 0.03  0.69 ± 0.03
- tert-butyl  2.42 ± 0.03  0.71 ± 0.03
- silyl  2.44 ± 0.02  0.68 ± 0.02
- H  2.46 ± 0.02  0.68 ± 0.02
- cyclopropyl  2.47 ± 0.03  0.68 ± 0.03
- phenyl  2.47 ± 0.04  0.68 ± 0.04
- methyl  2.47 ± 0.02  0.70 ± 0.02
- ethyl  2.47 ± 0.03  0.70 ± 0.03
- mercapto  2.48 ± 0.02  0.66 ± 0.02
- vinyl  2.48 ± 0.03  0.69 ± 0.03
- 4-chlorophenyl  2.48 ± 0.04  0.68 ± 0.04
- propynyl  2.49 ± 0.03  0.68 ± 0.03
- 2-hydroxyethyl  2.49 ± 0.03  0.72 ± 0.03
- oxiranyl  2.49 ± 0.03  0.70 ± 0.03
- 4-(trifluoromethyl)phenyl  2.49 ± 0.05  0.69 ± 0.05
- ethynyl  2.50 ± 0.03  0.68 ± 0.03
- 4-pyridyl  2.50 ± 0.04  0.69 ± 0.04
- aminomethyl  2.50 ± 0.03  0.71 ± 0.03
- fluoromethyl  2.50 ± 0.03  0.71 ± 0.03
- amino  2.51 ± 0.02  0.72 ± 0.02
- chloromethyl  2.51 ± 0.03  0.72 ± 0.03
- bromo  2.51 ± 0.02  0.67 ± 0.02
- dimethylamino  2.51 ± 0.03  0.72 ± 0.03
- trifluoromethyl  2.51 ± 0.03  0.68 ± 0.03
- methoxy  2.52 ± 0.03  0.74 ± 0.03
- acetyl  2.52 ± 0.03  0.77 ± 0.03
- cyanomethyl  2.52 ± 0.03  0.72 ± 0.03
- cyano  2.54 ± 0.03  0.68 ± 0.03
- difluoromethyl  2.54 ± 0.03  0.73 ± 0.03
- trifluoromethoxy  2.55 ± 0.04  0.68 ± 0.04
- benzyl  2.55 ± 0.04  0.71 ± 0.04
- isopropenyl  2.55 ± 0.03  0.70 ± 0.03
- dihydroxyboryl  2.55 ± 0.03  0.82 ± 0.03
- hydroxymethyl  2.56 ± 0.03  0.76 ± 0.03
- hydroxy  2.56 ± 0.02  0.68 ± 0.02
- methoxycarbonyl  2.56 ± 0.03  0.70 ± 0.03
- methylsulfonyl  2.56 ± 0.03  0.74 ± 0.03
- methylthio  2.57 ± 0.03  0.63 ± 0.03
- carboxymethyl  2.66 ± 0.03  0.83 ± 0.03
- carbamoyl  2.66 ± 0.03  0.83 ± 0.03